Lowest calculated barriers found (gas phase, electronic energies; reactants and products apart; closed-shell steps only)

From C[C@@H]1CC[C@@H](C=O)[Si@@]1(C)O

| product | barrier (kJ/mol) | reaction energy (kJ/mol) |
|---|---|---|
| CC(CCCC=O)[Si](C)=O | 275 ± 3 | 158 ± 3 |
| CCCCC(C=O)[Si](C)=O | 280 ± 3 | 145 ± 3 |
| C.C[C@@H]1CC[C@@H](C=O)[Si]1=O | 286 ± 3 | 175 ± 3 |
| C=[Si](O)C(C=O)CCCC | 367 ± 3 | 201 ± 3 |

From CC(=S)N(C)C.N#C/C=C/CN

| product | barrier (kJ/mol) | reaction energy (kJ/mol) |
|---|---|---|
| CC(SN=C=C=CCN)N(C)C | 280 ± 4 | 181 ± 4 |

From COCNCCl.O=C1[C@@H]2C[C@H]1S2

| product | barrier (kJ/mol) | reaction energy (kJ/mol) |
|---|---|---|
| COCN(CCl)C(=O)C1CCS1 | 156 ± 4 | -228 ± 4 |

From COCC(C)(CS)/C(C)=C/S

| product | barrier (kJ/mol) | reaction energy (kJ/mol) |
|---|---|---|
| C=S.COC/C(C)=C(\C)CS | 179 ± 3 | 123 ± 3 |
| COC[C@@](C)(CS)[C@H](C)C=S | 210 ± 3 | 18 ± 3 |
| COC[C@@]1(C)CS[C@H](S)[C@H]1C | 217 ± 9 | -69 ± 3 |
| C=S.COCC(C)/C(C)=C/S | 327 ± 3 | 118 ± 3 |